Computed reactions and their energies (gas phase, no zero-point energy; relative to separate molecules; ±0.04 eV)

{
  "reactant": "C=CCC(C)=N.ClC1=CCSS1",
  "reactions_ev": [
    {
      "product": "CC(=N)/C=C/C[C@@H]1CSS[C@H]1Cl",
      "reaction_energy": -1.26,
      "type": "addition"
    },
    {
      "product": "CC(=N)C[C@@H](C)[C@]1(Cl)C=CSS1",
      "reaction_energy": -1.32,
      "type": "addition"
    },
    {
      "product": "CC(=N)CCCC1(Cl)C=CSS1",
      "reaction_energy": -1.33,
      "type": "addition"
    }
  ]
}